Calculated relative energies of isomers, eV (electronic energies, gas phase; best shapes found)

C=C/C(C(C)=O)=C(\C)N < CC(=O)C1=CCC1(C)N < CC(=O)[C@]12CC[C@@]1(C)N2 < CC(=N)CC=C=C(C)O
0.00, 0.75 ± 0.03, 1.08 ± 0.03, 1.40 ± 0.03

---

C/[O+]=C(\O)C(C)=O < COC(=O)C(C)=[OH+] < C[OH+]C(=O)C(C)=O
0.00, 0.14 ± 0.01, 0.78 ± 0.01

---

C=C1OC(=O)[C@H](C)[C@@](C)(N)S1 < CC(=S)OC(=O)/C(C)=C(\C)N < CC(=O)SC(C)(N)C(C)=C=O
0.00, 0.01 ± 0.03, 0.35 ± 0.03

---

C[PH](C)=CC=[OH+] < CC(=[OH+])P(C)C < CP(C)CC=[OH+] < C=C[OH+]P(C)C < CP(C)/C=C/[OH2+]
0.00, 0.70 ± 0.02, 1.09 ± 0.02, 1.57 ± 0.02, 2.38 ± 0.02

---

C=CC(Cl)OC(C)=O < CC(=O)OC/C=C/Cl < C=C1OCCC(Cl)O1 < ClC[C@]12OCC[C@H]1O2 < C=C(Cl)OCCC=O < C=CC(Cl)OC(=C)O < C#COCCC(O)Cl
0.00, 0.02 ± 0.02, 0.67 ± 0.02, 0.90 ± 0.02, 1.09 ± 0.02, 1.12 ± 0.02, 2.25 ± 0.02

---

CCC(C)OC(C)=O < C[C@H]1CC[C@](C)(O)O1 < C[C@H]1O[C@](C)(O)[C@@H]1C < C=C(O)OC(C)CC
0.00, 0.30 ± 0.01, 1.01 ± 0.01, 1.16 ± 0.01

---

C=C(C)CC(CCl)OC(C)=O < CC(=O)O[C@H]1CC(C)(C)[C@H]1Cl < CC1=CO[C@H](C)O[C@@H](CCl)C1 < C=C(C)CC(CCl)OC(=C)O
0.00, 0.08 ± 0.03, 0.72 ± 0.03, 1.26 ± 0.03

---

CP(C)CCOC=O < CP(CC=O)CCO < CP(C)OC1CCO1 < CP(C)C[C@H]1O[C@@H]1O
0.00, 0.57 ± 0.02, 0.66 ± 0.02, 1.14 ± 0.02

---

CC(=O)OC(CO)B(O)O < CC(=O)OB(O)C(O)CO < C[C@]1(O)OC[C@H](B(O)O)O1 < C[C@]1(O)OB(O)[C@H](CO)O1
0.00, 0.29 ± 0.03, 0.31 ± 0.03, 0.57 ± 0.03

---

CC(C)(C)CC(=O)C(=[NH2+])O < CC(C)(C)CC(=[OH+])C(N)=O < CC(C)(C)CC(=O)C([NH3+])=O < CC(C)(C)CC(=[OH+])C(=N)O
0.00, 0.39 ± 0.03, 0.57 ± 0.03, 0.99 ± 0.03